Computed reactions, easiest found (gas phase, electronic energies; reactants and products apart; closed-shell steps only)

product, barrier, reaction energy (kcal/mol)

**COSCC[C@H]1C[C@H]1C**
CO.C[C@@H]1C[C@@H]1CC=S	57 ± 1	+7 ± 1
C/C=C(/C)CCSOC	72 ± 2	-9 ± 1

---

**CC(P)OC#N.N/N=C(/O)CF**
CC(P)OC(=N)N(N)C(=O)CF	7 ± 1	-34 ± 1
C[C@H](OC#N)PN(N)[C@H](O)CF	70 ± 1	-12 ± 1

---

**C=C=CS/N=C\O**
C=C/C=[S+]\N=C/[O-]	20 ± 1	-8 ± 1
C=C/C=[S+]/N=C\[O-]	43 ± 1	-9 ± 1
C=C=C.O=CN=S	48 ± 1	+40 ± 2
C=C(C=S)/N=C/O	56 ± 1	-25 ± 1

---

**O=C(F)[C@H]1N[C@H]1F**
O/C(F)=C\N=C\F	49 ± 1	+1 ± 1
F.O=C(F)C1C=N1	64 ± 1	+19 ± 1
F.O=C=C1NC1F	70 ± 1	+47 ± 1
O=C1N[C@@H](F)[C@H]1F	77 ± 1	-7 ± 1
O/C(F)=C1/NC1F	83 ± 1	+37 ± 1

---

**O=C=C1OCCC1=O**
O=C1OC2=C1OCC2	37 ± 1	+35 ± 1
O=C=C1OCC=C1O	77 ± 1	+16 ± 1
C=CC(=O)C(O)=C=O	79 ± 1	+2 ± 1
O=C=CCOC=C=O	81 ± 1	+26 ± 1

---

**CC(P)ONN.CNN1[C@H]2B[C@H]21**
CNC1N=C[BH-]1[O+](NN)C(C)P	19 ± 1	-45 ± 1

---

**C/C=C\SC[SiH2]Br**
C=[SiH]Br.CCC=S	57 ± 1	+44 ± 1

---

**CC#CCB(CC)CN**
C=[NH+][BH-](CC)CC#CC	48 ± 1	+1 ± 1
CCB1CC=C(C)NC1	81 ± 1	-31 ± 1

---

**S[C@H]1[C@H]2CCS[C@@H]12**
S=C/C=C\CCS	53 ± 1	+6 ± 1
S=CC1CCSC1	53 ± 1	-9 ± 1
S=CC1CCCS1	59 ± 1	-10 ± 1

---

**FC1=C2OCC2N=NC1**
C=C(F)C1=CCO1.N#N	10 ± 1	-46 ± 1
C=C(F)C1OCC1=[N+]=[N-]	65 ± 1	+6 ± 1
FC1=C2OC[C-]2[NH+]=NC1	68 ± 1	+19 ± 1
C1=CN=NC2COC=12.F	82 ± 1	+41 ± 1

---

**C=C(Cl)C(C)(C)N**
C#CC(C)(C)N.Cl	68 ± 1	+32 ± 1
C=C(C)C(=C)Cl.N	76 ± 1	+15 ± 1
CC1(C)NC1(C)Cl	78 ± 2	+8 ± 1
C=CCl.CC(C)=N	80 ± 1	+19 ± 1
C[C@@]1(Cl)C[C@]1(C)N	86 ± 2	+8 ± 1

---

**C1=NSCCN1**
C1=N[SH+]CC[N-]1	50 ± 1	+37 ± 1
[NH-]/C=N\[S+]1CC1	66 ± 2	+42 ± 1
CC1NC=NS1	77 ± 1	-1 ± 1
C=CS/N=C\N	81 ± 2	+12 ± 1
C=CSNC=N	89 ± 1	+16 ± 1
CC/N=C\N=S	104 ± 1	+38 ± 2
C=N/C=N\SC	106 ± 1	+21 ± 1